Computed activation energies (electronic energies, gas phase; closed-shell steps only)

Reactions of CCCC(C)N(C)C
→ C=CCCC.CNC: Ea = 68.2 ± 0.6 kcal/mol
→ C.CC/C=C/N(C)C: Ea = 85.8 ± 2.1 kcal/mol
→ C=CN(C)C.CCC: Ea = 101.0 ± 2.1 kcal/mol


Reactions of CCN(C)C(C)(Cl)N=N
→ CC[NH+](C)[C-](C)Cl.N#N: Ea = 24.1 ± 0.6 kcal/mol
→ CCN1CNN=C1C.Cl: Ea = 35.2 ± 0.6 kcal/mol
→ C.CCN(C)[C]Cl.N#N: Ea = 68.0 ± 0.6 kcal/mol
→ C=C.CNC(C)(Cl)N=N: Ea = 76.6 ± 0.6 kcal/mol
→ C.CN1CN=NC1(C)Cl: Ea = 92.9 ± 2.2 kcal/mol


Reactions of C=C/[N+](O)=C\C[BH2-]C(=C)C1=CC1
→ C=CN(O)C(C)BC(=C)C1=CC1: Ea = 12.9 ± 0.8 kcal/mol
→ C=C[N+]#CC[BH2-]C(=C)C1=CC1.O: Ea = 77.9 ± 0.9 kcal/mol


Reactions of CB/C(C=N)=C(/C)C(C)C
→ CBNC=C=C(C)C(C)C: Ea = 25.3 ± 0.7 kcal/mol


Reactions of CC1CC(S)=C(Br)C1=O
→ C[C@@H]1CC(=S)[C@H](Br)C1=O: Ea = 57.2 ± 0.7 kcal/mol
→ CC(C)C(=O)C(Br)=C=S: Ea = 75.7 ± 0.6 kcal/mol
→ CC1CC(=S)C(Br)=C1O: Ea = 77.9 ± 0.7 kcal/mol
→ CC1=C(O)C(Br)=C(S)C1: Ea = 79.8 ± 0.7 kcal/mol
→ CC(=C=O)C/C(S)=C/Br: Ea = 81.9 ± 0.7 kcal/mol
→ CC/C=C(/S)C(Br)=C=O: Ea = 100.5 ± 0.7 kcal/mol
→ CC1C=C(S)C(Br)=C1O: Ea = 102.4 ± 0.6 kcal/mol


Reactions of O=C(O)C(C(=O)O)[N+](=O)[O-]
→ O=C(O)/C=[N+](\[O-])O.O=C=O: Ea = 27.8 ± 0.7 kcal/mol
→ O=C(O)C(C(=O)O)=[N+]([O-])O: Ea = 51.0 ± 0.7 kcal/mol
→ O=C(O)/C=[N+](\[O-])OC(=O)O: Ea = 55.9 ± 0.7 kcal/mol
→ O=C(O)/C=[N+](/[O-])OC(=O)O: Ea = 56.3 ± 0.7 kcal/mol
→ O=NOC(C(=O)O)C(=O)O: Ea = 66.2 ± 0.7 kcal/mol


Reactions of C[C@@H]1[C@@H]2CN(C)C(=O)[C@H]12
→ C=CC1CC(=O)N(C)C1: Ea = 72.5 ± 2.1 kcal/mol
→ C[C@H]1C2=C(O)N(C)C[C@H]21: Ea = 78.0 ± 0.6 kcal/mol
→ CC1=CC(=O)N(C)CC1: Ea = 100.5 ± 0.6 kcal/mol


Reactions of C=CSC(=C)F
→ C#C.CC(F)=S: Ea = 55.7 ± 0.5 kcal/mol
→ F[C@@]12CC[C@@H]1S2: Ea = 59.6 ± 0.5 kcal/mol
→ C#CSC=C.F: Ea = 71.6 ± 0.4 kcal/mol
→ C#CF.CC=S: Ea = 75.1 ± 0.4 kcal/mol
→ C=[C-]/[S+]=C\CF: Ea = 79.1 ± 0.4 kcal/mol


Reactions of CCO[C@@]1(S)OCO[C@H](N)O1
→ CCO.NC1OCOC(=S)O1: Ea = 39.3 ± 0.8 kcal/mol
→ CCOC(=S)OCOC(N)O: Ea = 41.1 ± 0.8 kcal/mol
→ CCOC(=S)OC(N)OCO: Ea = 41.6 ± 0.8 kcal/mol


Reactions of CC[C@@H]1C[C@]1(S)SC
→ CCC1CC1([S-])[SH+]C: Ea = 43.3 ± 0.6 kcal/mol
→ CCC(C)C(=S)SC: Ea = 58.7 ± 0.6 kcal/mol
→ CCCCC(=S)SC: Ea = 61.4 ± 2.1 kcal/mol


Reactions of CCN1C=N1
→ CCN=C=N: Ea = 23.3 ± 2.0 kcal/mol
→ [C-]#[N+]NCC: Ea = 41.5 ± 0.4 kcal/mol
→ C1=NN1.C=C: Ea = 46.0 ± 0.4 kcal/mol
→ C1N=N1.C=C: Ea = 46.6 ± 0.4 kcal/mol
→ C/C=N/C#N.[H][H]: Ea = 52.1 ± 2.0 kcal/mol


Reactions of C=C(O)C1(C)OCC1=C
→ C=C1COC1(C)C(C)=O: Ea = 59.5 ± 0.4 kcal/mol
→ C=C(O)C(C)=O.C=C=C: Ea = 77.4 ± 0.4 kcal/mol
→ C#CO.CC1=C(C)OC1: Ea = 84.5 ± 0.4 kcal/mol